Computed barriers and reaction energies (gas phase, no zero-point energy; products in contact; from a machine-learned potential, ±0.6 kcal/mol)

CS(=O)([O-])=C[CH:1]([CH2:2]Cl)[NH2:3]>>CS(=O)([O-])=C[CH:1]=[NH:3].Cl[CH3:2]
broken C1-C2, N3-H4; formed C2-H4
Ea = 37.2 kcal/mol; reaction energy -0.8 kcal/mol

NC(CCl)[CH:1]=S(=O)([O-])[CH3:2]>>NC(CCl)[CH2:1]S(=O)([O-])=[CH2:2]
broken C2-H3; formed C1-H3
Ea = 46.6 kcal/mol; reaction energy 1.9 kcal/mol

C[S:3](=O)([O-])=[CH:1][CH:2](N)CCl>>C[S:3](=O)[O-].N[C:2](CCl)=[CH2:1]
broken C1-S3, C2-H4; formed C1-H4
Ea = 61.7 kcal/mol; reaction energy -19.8 kcal/mol

CS(=O)(=[CH:1]C(N)CCl)[O-:2]>>CS([O-])(#[C:1]C(N)CCl)[OH:2]
broken C1-H3; formed O2-H3
Ea = 70.4 kcal/mol; reaction energy 58.0 kcal/mol